Easiest reactions found, calculated (electronic energies, gas phase; closed-shell steps only; ±3 kJ/mol)

{
 "reactant": "COP(=O)(OC)O/C=C\\F",
 "reactions_kj_mol": [
  {
   "product": "COP1(O)(OC)O/C1=C\\F",
   "reaction_energy": 223,
   "barrier": 252
  },
  {
   "product": "COP(=O)(OC)C(F)C=O",
   "reaction_energy": 50,
   "barrier": 304,
   "type": "[1,3] shift of a group"
  },
  {
   "product": "COP1(=O)OCC(CF)O1",
   "reaction_energy": -80,
   "barrier": 427
  },
  {
   "product": "COP1(=O)OCC(F)CO1",
   "reaction_energy": -85,
   "barrier": 443
  }
 ]
}